Calculated barriers for different R in [R]CO with 1,3-butadiene (addition) (electronic energies, gas phase; relative to separate molecules; lowest routes found; from a machine-learned potential)

R = methyl: C=CC=C.CCO → C/C=C\COCC

| R | barrier (eV) | reaction energy (eV) |
|---|---|---|
| methyl | 2.18 ± 0.01 | -0.55 ± 0.01 |
| H | 2.19 ± 0.01 | -0.55 ± 0.01 |
| amino | 2.26 ± 0.02 | -0.51 ± 0.02 |
| propynyl | 2.26 ± 0.02 | -0.50 ± 0.02 |
| mercapto | 2.36 ± 0.02 | -0.53 ± 0.02 |